Easiest reactions found, calculated (electronic energies, gas phase; reactants and products apart; closed-shell steps only; from a machine-learned potential)

# C=CC(C)C=C.CC(C)(Br)C1=NNO1
* C=CC(C)CCN1N=C(C(C)(C)Br)O1, reaction energy -27 ± 1 kcal/mol, Ea = 61 ± 1 kcal/mol


# C=C(C#N)CO.CC(N)(Br)N=O
* CC(N)(Br)NOC/C(C#N)=C/O, reaction energy -25 ± 1 kcal/mol, Ea = 28 ± 1 kcal/mol
* C=C(CO)C(=N)NC(C)(Br)N=O, reaction energy -9 ± 1 kcal/mol, Ea = 58 ± 1 kcal/mol
* C[C@@](Br)(N=O)N[C@@](C)(C#N)CO, reaction energy -16 ± 1 kcal/mol, Ea = 61 ± 1 kcal/mol
* N=C=C(CO)CCC(N)(Br)N=O, reaction energy 3 ± 1 kcal/mol, Ea = 82 ± 1 kcal/mol


# CC(C)CNC[SiH3]
* CC(C)C[NH2+]C[SiH2-], reaction energy 41 ± 1 kcal/mol, Ea = 53 ± 1 kcal/mol
* C[SiH2]NCC(C)C, reaction energy -32 ± 1 kcal/mol, Ea = 71 ± 1 kcal/mol


# CNC(C)C(C)(C)CF
* C.C/N=C/C(C)(C)CF, reaction energy 11 ± 1 kcal/mol, Ea = 83 ± 2 kcal/mol
* C/C=N\C.CC(C)CF, reaction energy 18 ± 1 kcal/mol, Ea = 102 ± 1 kcal/mol